[R]CN with hydrogen chloride (loss of hydrogen): computed barriers for 5 substituents R (gas phase, electronic energies; reactants and products apart; closed-shell steps only; lowest routes found; ±0.5 kcal/mol)

R = methoxy: COCN.Cl → COC=N.Cl.[H][H]

barrier relative to R = H, reaction energy (kcal/mol)
R = methoxy, -6, 21
R = methylthio, -2, 26
R = H, 0, 33
R = methoxycarbonyl, 4, 33
R = fluoro, 8, 30
(R = H: 48 kcal/mol)